Retro-[4+2] cycloaddition: 12 computed examples (gas phase, electronic energies; products apart; closed-shell steps only; ±0.6 kcal/mol)

barrier, reaction energy in kcal/mol
CC1=CN=C=CO1 | C#CC.N#CC=O | 37.6 | -11.2
COC1=NC[C@H]2[C@@H](O)[C@H]2O1 | C=NC(=O)OC.OC1C=C1 | 61.2 | 42.2
C=C=C1N=C=CCO1 | C=C=C=O.C=CC#N | 16.5 | -32.5
CC(F)C1=C=CSCN1 | C#CC(=N)C(C)F.C=S | 36.0 | 22.5
OC1=COCNC1 | C=C(O)C=O.C=N | 40.0 | 14.6
CC1(CN)C=CNC=N1 | C#C.C/C(CN)=N\C=N | 84.5 | 59.8
C=C1C=CNC(C)O1 | C=C=CC=N.CC=O | 62.4 | 40.7
F[C@H]1OC[C@@H]2N=C12 | C=O.F/C=C1C=N\1 | 57.8 | 28.4
CC1=C=C(Cl)C2(OCO2)SC1 | C=S.CC#CC(Cl)=C1OCO1 | 32.2 | 23.6
C=C1OCC=CN1C | C=C/C=N/C.C=C=O | 40.0 | 19.9
C=C=C1N=C=CCO1 | C#CN=C=C=C.C=O | 41.3 | 19.6
CC1(CN)C=CNC=N1 | C#N.C/C(=C\C=N)CN | 53.7 | 28.8